Computed reactions and their energies (electronic energies, gas phase; products apart; ±0.02 eV)

**CP(C=N)CC=O**

| product | reaction energy (eV) |
|---|---|
| CP1C=NC(O)C1 | -0.45 |
| C#N.CP1CC1O | 0.89 |
| C=CO.C=PC=N | 1.63 |
| CP1CC(=O)C1N | -0.42 |
| C#N.CPCC=O | 0.40 |
| CP1C=COC1N | -0.23 |
| CP(C=N)/C=C\O | 0.36 |

**OCN1C[Si@@H](O)S[C@]1(Cl)CO**

| product | reaction energy (eV) |
|---|---|
| C=O.OC[C@]1(Cl)NC[Si@@H](O)S1 | 0.86 |
| C=O.OCN1C[Si@@H](O)S[C@H]1Cl | 0.98 |